Computed reactions, easiest found (gas phase, electronic energies; products apart; closed-shell steps only; ±0.016 eV)

From CO[C@H]1[C@H](C)C[C@]1(C)O
→ C=C1C[C@@H](C)[C@@H]1OC.O: barrier 3.17 eV   ΔE = 0.88 eV
→ CO[C@@H]1C(C)=C[C@H]1C.O: barrier 3.30 eV   ΔE = 0.89 eV
→ COC(C(C)=O)C(C)C: barrier 3.30 eV   ΔE = -0.55 eV
→ COC1=C(C)CC1C.O: barrier 3.34 eV   ΔE = 0.70 eV